Calculated reactions, lowest barriers found (gas phase, electronic energies; products apart; closed-shell steps only; from a machine-learned potential, ±3 kJ/mol)

reactant: CCC1=C(CCl)CCC1
product: C=C1CCC/C1=C\C.Cl
barrier: 174 kJ/mol
reaction energy: 75 kJ/mol

reactant: CCC1=C(CCl)CCC1
product: C=C1CCC/C1=C/C.Cl
barrier: 187 kJ/mol
reaction energy: 80 kJ/mol

reactant: CC(C)=C1NCCO1
product: CC(C)C1=NCCO1
barrier: 270 kJ/mol
reaction energy: -60 kJ/mol

reactant: CC(C)=C1NCCO1
product: CC(C)=C=NCCO
barrier: 318 kJ/mol
reaction energy: 71 kJ/mol